Isomers, calculated energies in eV (electronic energies, gas phase; best shapes found)

| isomer | energy |
|---|---|
| O=C=CCC1=CNN1 | 0.00 |
| O=C=C1CC12CNN2 | 0.75 ± 0.02 |
| O=C1C/C1=C1/CNN1 | 0.95 ± 0.03 |

---

| isomer | energy |
|---|---|
| C[C@@H]1C[C@H](Cl)[C@@H](O)N1 | 0.00 |
| CN1C[C@@H](Cl)C[C@@H]1O | 0.36 ± 0.02 |
| C[C@@H]1C[C@H](Cl)CN1O | 1.58 ± 0.02 |

---

| isomer | energy |
|---|---|
| C=C(F)C(S)/N=C\C | 0.00 |
| C[C@@H]1C[C@]2(F)[C@@H](S)N12 | 0.74 ± 0.02 |
| C=C(F)C([S-])/[NH+]=C\C | 0.91 ± 0.02 |

---

| isomer | energy |
|---|---|
| CC1=CC(=O)CCC1(Cl)Br | 0.00 |
| O=C1CC2(CCC2(Cl)Br)C1 | 1.32 ± 0.03 |
| C[C@@]12CC(=O)[C@@H]1C[C@@]2(Cl)Br | 1.33 ± 0.03 |
| C[C@@]1(C=C=O)CC[C@@]1(Cl)Br | 1.37 ± 0.03 |
| C[C@@]12C=C(O)[C@@H](C1)[C@@]2(Cl)Br | 1.80 ± 0.03 |

---

| isomer | energy |
|---|---|
| C/C=C\C(=O)CN | 0.00 |
| NCC1=CCCO1 | 0.16 ± 0.02 |
| C=C/C=C(\O)CN | 0.24 ± 0.02 |
| C/C=C\C(O)=C/N | 0.49 ± 0.02 |
| CC1C=C(CN)O1 | 1.05 ± 0.02 |
| CC=C=C(O)CN | 1.05 ± 0.02 |

---

| isomer | energy |
|---|---|
| CC#CC#CC#CCO | 0.00 |
| OCC#CC#CC1=CC1 | 1.09 ± 0.02 |
| OCC#CC=C=C1C=C1 | 1.59 ± 0.02 |
| C1=C=C(C2=CC2)OCC=1 | 2.37 ± 0.02 |